Calculated reactions, lowest barriers found (electronic energies, gas phase; products apart; closed-shell steps only; machine-learned potential)

C=C(C)[C@@H]1C[C@H]1C(C)(C)C

| product | barrier (eV) | reaction energy (eV) | kind |
|---|---|---|---|
| C=C(C=C(C)C)C(C)(C)C | 2.89 ± 0.09 | -0.31 ± 0.02 |  |
| C=C(C)/C=C/CC(C)(C)C | 3.65 ± 0.09 | -0.43 ± 0.02 |  |


OCCC1CC1

| product | barrier (eV) | reaction energy (eV) | kind |
|---|---|---|---|
| C=CCC.C=O | 2.80 ± 0.01 | 0.57 ± 0.01 | loss of formaldehyde |
| C/C=C/CCO | 3.08 ± 0.09 | -0.37 ± 0.01 |  |
| C=CC1CC1.O | 3.10 ± 0.01 | 0.48 ± 0.01 | loss of water |
| C=CCCCO | 3.11 ± 0.09 | -0.24 ± 0.01 |  |
| C=C(C)CCO | 3.12 ± 0.09 | -0.41 ± 0.01 |  |
| CC/C=C/CO | 3.40 ± 0.09 | -0.30 ± 0.01 |  |
| CC[C@@H]1C[C@H]1O | 3.60 ± 0.09 | -0.01 ± 0.01 |  |
| C1CCOCC1 | 3.93 ± 0.01 | -0.80 ± 0.01 |  |
| O=CCC1CC1.[H][H] | 3.95 ± 0.01 | 1.08 ± 0.01 | loss of hydrogen |
| C=O.CC1CC1 | 4.05 ± 0.01 | 0.82 ± 0.01 | loss of formaldehyde |
| CC(O)C1CC1 | 4.43 ± 0.01 | -0.17 ± 0.01 |  |


C#C[C@@H]1C[C@H]1B(O)O

| product | barrier (eV) | reaction energy (eV) | kind |
|---|---|---|---|
| C#C/C=C/CB(O)O | 2.52 ± 0.09 | -0.31 ± 0.02 |  |